[R]c1ccccc1 with ozone (cycloaddition): computed barriers for 6 substituents R (gas phase, no zero-point energy; relative to separate molecules; lowest routes found; ±2 kJ/mol)

R = isopropyl: CC(C)c1ccccc1.O=[O+][O-] → CC(C)[C@]12C=CC=C[C@H]1OOO2

barrier, kJ/mol
C=CCc1ccccc1.O=[O+][O-] → C=CC[C@]12C=CC=C[C@H]1OOO2: 45
CC(C)c1ccccc1.O=[O+][O-] → CC(C)[C@]12C=CC=C[C@H]1OOO2: 45
CC(C)(C)c1ccccc1.O=[O+][O-] → CC(C)(C)[C@]12C=CC=C[C@H]1OOO2: 48
FC(F)c1ccccc1.O=[O+][O-] → FC(F)[C@]12C=CC=C[C@H]1OOO2: 53
CC(=O)c1ccccc1.O=[O+][O-] → CC(=O)[C@]12C=CC=C[C@H]1OOO2: 56
C=Cc1ccccc1.O=[O+][O-] → C=C[C@]12C=CC=C[C@H]1OOO2: 63